Easiest reactions found, calculated (gas phase, electronic energies; reactants and products apart; closed-shell steps only; machine-learned potential)

From C=CC.CN
- CNC(C)C: ΔE -85 ± 1 kJ/mol, activation energy 206 ± 1 kJ/mol
- CCCNC: ΔE -74 ± 1 kJ/mol, activation energy 229 ± 1 kJ/mol
- CC(C)CN: ΔE -108 ± 2 kJ/mol, activation energy 247 ± 8 kJ/mol
- CCCCN: ΔE -102 ± 1 kJ/mol, activation energy 252 ± 2 kJ/mol
- CCC(C)N: ΔE -113 ± 2 kJ/mol, activation energy 336 ± 2 kJ/mol
- C/C=C/NC.[H][H]: ΔE 57 ± 1 kJ/mol, activation energy 351 ± 2 kJ/mol

From C=CCC(=C)C.C=[O+][O-]
- C=CCC1(C)CCOO1: ΔE -286 ± 2 kJ/mol, activation energy -7 ± 2 kJ/mol
- C=C(C)CC1CCOO1: ΔE -280 ± 2 kJ/mol, activation energy -6 ± 2 kJ/mol
- C=CCC1(C)COOC1: ΔE -265 ± 2 kJ/mol, activation energy 10 ± 2 kJ/mol
- C=CCC1(C)CO1.C=O: ΔE -338 ± 2 kJ/mol, activation energy 48 ± 2 kJ/mol

From C=C/C=C/C(C)(C)C.NO
- CC(C)(C)C/C=C\CON: ΔE -44 ± 3 kJ/mol, activation energy 230 ± 3 kJ/mol